Calculated barriers (gas phase, no zero-point energy; closed-shell steps only)

Reactions of C[C@]1(CO)N[C@]1(N)O
  CC(N)(CO)C(N)=O   Ea = 1.13 ± 0.02 eV
  CC(N)(CO)C(=N)O   Ea = 1.63 ± 0.02 eV
  CC1(CO)NC1=O.N   Ea = 1.83 ± 0.02 eV
  C=C(C)NC(N)=O.O   Ea = 2.19 ± 0.02 eV
  CC(CO)NC(=N)O   Ea = 2.38 ± 0.02 eV
  CC1(CO)NC1=N.O   Ea = 2.88 ± 0.02 eV

Reactions of C=C(Br)/C(C)=C\PCN
  Br.C=C=C(C)/C=P/CN   Ea = 1.85 ± 0.03 eV
  C=C(Br)C(C)C=P.C=N   Ea = 1.95 ± 0.03 eV
  C=C(Br)[C-](C)/C=P/C[NH3+]   Ea = 2.14 ± 0.03 eV

Reactions of C[C@H]1CN[Si@H](C)N1S
  [CH2-][SiH]1NCC(C)[NH+]1S   Ea = 3.04 ± 0.02 eV
  C=CCN[SiH](C)NS   Ea = 3.30 ± 0.02 eV
  C[Si@@H]1N(S)[C@@]1(C)CN   Ea = 3.59 ± 0.02 eV
  C[SiH]1NCCCN1S   Ea = 4.73 ± 0.02 eV

Reactions of CC1CPC(=N)ON1
  CC(=N)CPC(N)=O   Ea = 1.90 ± 0.03 eV
  CC1CP=C(N)ON1   Ea = 1.96 ± 0.02 eV
  CC1CPN1.N=C=O   Ea = 2.08 ± 0.09 eV
  CC(CPC#N)NO   Ea = 2.42 ± 0.02 eV
  CC(CP=C=N)NO   Ea = 2.71 ± 0.02 eV

Reactions of CCC(C)(C=S)CO
  C=O.CC/C(C)=C/S   Ea = 1.59 ± 0.02 eV
  C=CC(C)(CO)CS   Ea = 2.48 ± 0.02 eV
  C=S.CC/C(C)=C\O   Ea = 2.50 ± 0.02 eV
  C=C(CC)CO.C=S   Ea = 2.92 ± 0.02 eV
  C=O.CCC(C)C=S   Ea = 3.91 ± 0.02 eV

Reactions of CC1(C)CC2SC=C21
  CC1(C)CC=C1C=S   Ea = 0.84 ± 0.02 eV
  C#CC(C)(C)CC=S   Ea = 2.13 ± 0.09 eV
  CC(C)=C1[CH-][S+]=CC1   Ea = 2.47 ± 0.04 eV

Reactions of [SiH3]C(/C=C/Cl)=N\CBr
  C=N[C]/C=C/Cl.[SiH3]Br   Ea = 1.43 ± 0.02 eV
  [SiH3]C1=CC(Cl)N1CBr   Ea = 1.50 ± 0.02 eV
  [SiH3]C(=C=CCl)NCBr   Ea = 2.72 ± 0.02 eV

Reactions of C=C[C@H]([SiH3])S[C@@H](C)Br
  C/C=C/[SiH3].CC(=S)Br   Ea = 1.77 ± 0.02 eV
  C=C[CH-]/[S+]=C/C.[SiH3]Br   Ea = 2.14 ± 0.03 eV
  C=CC=[SiH2].CC(S)Br   Ea = 2.73 ± 0.09 eV
  C[C@@H]1C[C@@H](Br)S[C@H]1[SiH3]   Ea = 3.96 ± 0.03 eV

Reactions of CCC(C)N(CF)N=C=NO
  CC/C(C)=N/CF.N#CNO   Ea = 1.65 ± 0.04 eV
  CCC(C)/N=C/F.N#CNO   Ea = 1.75 ± 0.03 eV
  CCC(C)/N=C\F.N#CNO   Ea = 1.77 ± 0.03 eV
  CCC(C)N(CF)/N=C/N=O   Ea = 2.30 ± 0.03 eV

Reactions of CC(C)C(C)CS
  C=C(C)C(C)C.S   Ea = 3.15 ± 0.02 eV
  C=S.CCC(C)C   Ea = 3.39 ± 0.02 eV
  CCC(S)C(C)C   Ea = 4.01 ± 0.02 eV
  C=CCS.CCC   Ea = 4.96 ± 0.02 eV

Reactions of CC(C)C(F)C(=O)Cl
  CC(C)C(F)=C=O.Cl   Ea = 2.38 ± 0.02 eV
  CC(C)C(Cl)C(=O)F   Ea = 2.53 ± 0.03 eV
  C=CC.O/C(Cl)=C/F   Ea = 2.88 ± 0.02 eV
  CC(C)=CC(=O)Cl.F   Ea = 2.91 ± 0.02 eV
  CC(C)C(F)Cl.[C-]#[O+]   Ea = 3.01 ± 0.02 eV
  CC(C)/C(F)=C(\O)Cl   Ea = 3.45 ± 0.02 eV
  C[C@H]1C[C@@](O)(Cl)[C@H]1F   Ea = 4.10 ± 0.02 eV

Reactions of C=C(F)O[C@H](C)[C@@](C)(N)O
  C=C(F)OC(C)C(C)=O.N   Ea = 1.86 ± 0.03 eV
  C=C(F)OC(C)C(C)=N.O   Ea = 2.46 ± 0.03 eV
  C.C=C(F)OC(C)C(=N)O   Ea = 4.44 ± 0.03 eV